Easiest reactions found, calculated (electronic energies, gas phase; products apart; from a machine-learned potential, ±0.5 kcal/mol)

Start: CCC(F)NCP
1. CC/C=N\CP.F; Ea = 42.5 kcal/mol, ΔE 16.4 kcal/mol  (loss of hydrogen fluoride)
2. CC/C=N/CP.F; Ea = 42.9 kcal/mol, ΔE 13.4 kcal/mol  (loss of hydrogen fluoride)
3. C/C=C/NCP.F; Ea = 44.7 kcal/mol, ΔE 17.5 kcal/mol  (loss of hydrogen fluoride)
4. C=NC(F)CC.P; Ea = 63.3 kcal/mol, ΔE 22.0 kcal/mol
5. C/C=C/F.NCP; Ea = 82.1 kcal/mol, ΔE 28.4 kcal/mol
6. CCC=N.FCP; Ea = 90.5 kcal/mol, ΔE 23.7 kcal/mol
7. CC.F/C=N/CP; Ea = 109.5 kcal/mol, ΔE 21.6 kcal/mol  (loss of ethane)